Calculated reactions, lowest barriers found (electronic energies, gas phase; reactants and products apart; ±3 kJ/mol)

Reactions of C=C[C@H](C)CC[C@H](C)Cl
→ C=CCCC(C)C=C.Cl: ΔE +91 kJ/mol; activation energy 229 kJ/mol  (loss of hydrogen chloride)
→ C/C=C/C.C=CC(C)Cl: ΔE +99 kJ/mol; activation energy 243 kJ/mol
→ C[C@@H]1CC[C@](C)(Cl)CC1: ΔE -105 kJ/mol; activation energy 417 kJ/mol

* * *

Reactions of C[BH2-][S+]1CC1c1ccco1
→ CBSC(C)c1ccco1: ΔE -155 kJ/mol; activation energy 184 kJ/mol

* * *

Reactions of FC1=C(Br)CO1.S=CCN1CC1
→ FC1(SCCN2CC2)OC=C1Br: ΔE -105 kJ/mol; activation energy 91 kJ/mol  (addition)